Loss of bromomethane: 4 computed examples (electronic energies, gas phase; products apart, ions in contact; closed-shell steps only; ±3 kJ/mol)

barrier, reaction energy in kJ/mol
CCNC(O)(CBr)SCO → CBr.CCNC(=O)SCO: 251, -41
COCC(O)CBr → CBr.COCC=O: 393, +78
CC=C=C(CC)C(N)CBr → CBr.CC=C=C(C=N)CC: 451, +73
CC[N+](C)(C)CBr → C=[N+](C)CC.CBr: 298, +28